Calculated barriers (gas phase, no zero-point energy; relative to separate molecules; ±0.7 kcal/mol)

COCCC(=O)SC.NO

| product | barrier (kcal/mol) | kind |
|---|---|---|
| COCCC(O)(NO)SC | 35 | addition |
| COCCC(=O)NO.CS | 35 |  |
| COCCC(=O)ON.CS | 38 |  |


C=CCCC(=O)SC.CN

| product | barrier (kcal/mol) | kind |
|---|---|---|
| C=CCCC(O)(NC)SC | 35 | addition |
| CNCCCCC(=O)SC | 54 | addition |